Calculated reaction energies (gas phase, no zero-point energy; reactants and products apart; closed-shell steps only)

ClP1S[C@@H]2O[C@@H]21.O=C=C1C(=O)N=C1F
  O=C=C[C@@](F)(N=C=O)[C@@]12O[C@@H]1P(Cl)S2   reaction energy -44.2 ± 1.0 kcal/mol

* * *

C/N=C(\Br)C(C)F
  C=C/C(Br)=N/C.F   reaction energy 12.0 ± 0.5 kcal/mol  (loss of hydrogen fluoride)
  CN/C(Br)=C(\C)F   reaction energy 9.5 ± 0.5 kcal/mol  ([1,3] hydrogen shift)
  C=N/C(Br)=C/C.F   reaction energy 20.6 ± 0.5 kcal/mol  (loss of hydrogen fluoride)
  C=N/C(Br)=C\C.F   reaction energy 16.1 ± 0.5 kcal/mol  (loss of hydrogen fluoride)

* * *

C=N[C@@H](C)[C@H](CC)C(C)=N
  C=NC(C)/C(CC)=C(/C)N   reaction energy 4.9 ± 0.7 kcal/mol  ([1,3] hydrogen shift)
  C=C=N.C=NC(C)CCC   reaction energy 33.6 ± 0.7 kcal/mol

* * *

N#CC(N)(Cl)C1=CCO1
  C=CC(=O)C(N)(Cl)C#N   reaction energy -28.7 ± 0.6 kcal/mol  (ring opening)
  Cl.N#CC(=N)C1=CCO1   reaction energy 8.8 ± 0.6 kcal/mol  (loss of hydrogen chloride)
  C#CC(N)(Cl)C#N.C=O   reaction energy 26.2 ± 0.6 kcal/mol  (retro-[2+2] cycloaddition)

* * *

CC(=C=S)C#N.N#CC(O)CCl
  C/C(C#N)=C(/[S-])[N+]#CC(O)CCl   reaction energy 15.7 ± 0.8 kcal/mol  (addition)
  CC(=C=N)C(=S)[C@@H](Cl)[C@@H](O)C#N   reaction energy -7.7 ± 0.8 kcal/mol  (addition)

* * *

C=CP1CNOC1
  C=CPC=O.C=N   reaction energy -4.0 ± 0.5 kcal/mol
  C=CP1[CH-]O[NH2+]C1   reaction energy 63.6 ± 0.6 kcal/mol  (hydrogen shift)
  C=CP(C=N)CO   reaction energy -26.6 ± 0.5 kcal/mol
  CC1N2CP1CO2   reaction energy 0.6 ± 0.5 kcal/mol

* * *

CC#C[C@@H]1C[C@]1(C)O
  CC=C=CCC(C)=O   reaction energy -17.0 ± 0.3 kcal/mol
  C=C=C=CC(C)(C)O   reaction energy 2.6 ± 0.3 kcal/mol

* * *

CCOC(=O)C(C)(F)S
  CCO[C@@]1(O)S[C@@]1(C)F   reaction energy 25.0 ± 0.6 kcal/mol
  CCOC(=O)C(C)=S.F   reaction energy 11.6 ± 0.6 kcal/mol  (loss of hydrogen fluoride)
  CC1(F)SC1=O.CCO   reaction energy 38.0 ± 0.6 kcal/mol  (loss of ethanol)
  C=C.CC(F)(S)C(=O)O   reaction energy 20.6 ± 0.6 kcal/mol  (loss of ethylene)
  CC(F)=S.CCO.[C-]#[O+]   reaction energy 31.0 ± 0.7 kcal/mol
  C=C(S)C(=O)OCC.F   reaction energy 10.6 ± 0.6 kcal/mol  (loss of hydrogen fluoride)